Isomers by computed energy, kcal/mol (electronic energies, gas phase; best shapes found)

isomer,energy
CC(N)(C=O)[C-](S)[S+]=N,0.0
CC1(N)COS(#[NH+])=C1[S-],4.5 ± 0.6
CC1(N)CONSC1=S,9.0 ± 0.6
CC1(N)CO[NH+]([S-])C1=S,25.4 ± 0.6
C[C@]12CONS[C@@]1(S)N2,28.3 ± 0.6
C[C@]1(N)CON=[S+][C@@H]1[S-],46.4 ± 2.1
CC(=N)CONS[C]S,55.0 ± 0.6

isomer,energy
CC(=O)C1(Cl)CNC1,0.0
C=NC/C(Cl)=C(/C)O,0.1 ± 0.6
C[C@]1(O)CN2C[C@@]21Cl,20.8 ± 0.6